Calculated reactions, lowest barriers found (gas phase, no zero-point energy; products apart; closed-shell steps only; from a machine-learned potential)

reaction, reaction energy, barrier (kcal/mol)
CS[C@H]1C[C@@H]1C(C)C>>CSC/C=C/C(C)C  -5.8 ± 0.6  68.7 ± 2.1
CS[C@H]1C[C@@H]1C(C)C>>CSCCC=C(C)C  -5.8 ± 0.6  68.8 ± 0.6
CS[C@H]1C[C@@H]1C(C)C>>CS/C(C)=C\C(C)C  -7.8 ± 0.6  75.5 ± 2.1
CS[C@H]1C[C@@H]1C(C)C>>CC(C)C1C=C1.CS  51.0 ± 0.6  90.3 ± 0.6